Computed reactant, transition state and product (gas phase, no zero-point energy; from a machine-learned potential, ±1.3 kcal/mol)

C=C=C=NC(C)=O → C=C1[C]N=C(C)O1 (ring closure (ring of 5))

Reactant (Å):
C -1.786 -2.746 -0.889
C -1.129 -1.765 -0.300
C -0.489 -0.800 0.219
N 0.122 0.106 0.816
C 0.683 1.161 -0.008
C 1.389 2.188 0.816
O 0.582 1.187 -1.205
H -2.224 -3.553 -0.316
H -1.907 -2.771 -1.964
H 2.195 1.709 1.372
H 1.782 2.971 0.177
H 0.699 2.601 1.550

Transition state (Å), 29.8 kcal/mol above it:
C -1.324 -1.953 -1.199
C -0.817 -1.262 -0.196
C -0.640 -1.163 1.172
N 0.045 -0.096 1.543
C 0.391 0.627 0.393
C 1.173 1.873 0.571
O 0.049 0.227 -0.738
H -1.864 -2.866 -0.999
H -1.200 -1.610 -2.214
H 2.121 1.614 1.039
H 1.342 2.380 -0.373
H 0.643 2.517 1.269

Product (Å), at 20.5 kcal/mol:
C -1.259 -1.844 -1.223
C -0.710 -1.076 -0.281
C -0.687 -1.238 1.177
N 0.026 -0.130 1.597
C 0.368 0.572 0.536
C 1.146 1.829 0.549
O -0.019 0.103 -0.643
H -1.777 -2.735 -0.902
H -1.198 -1.600 -2.272
H 2.129 1.627 0.973
H 1.247 2.240 -0.449
H 0.651 2.540 1.206

Changing bonds at start, saddle and product (Å; atoms numbered as listed): C2-O7 3.53, 1.81, 1.41